Calculated relative energies of isomers, eV (gas phase, no zero-point energy; best shapes found)

[O-]c1cccc(Br)c1  0.00
Oc1[c-]c(Br)ccc1  1.42 ± 0.02
Oc1[c-]ccc(Br)c1  1.69 ± 0.02
Oc1c[c-]cc(Br)c1  2.04 ± 0.02
[O-]C1=C=CCC(Br)=C1  2.70 ± 0.02

---

C#C[C-](C#CC)[N+]#C  0.00
C#CC1=C=C(C)C=N1  0.02 ± 0.09
CC1=C2C=C=C2N=C1  0.25 ± 0.09
C#CC1=C=C(C)[C]N1  0.60 ± 0.09

---

C[C@H]1[C@H]2CC(=O)CS[C@@H]1C2  0.00
C[C@H]1[C@H]2CC(O)=CS[C@@H]1C2  0.35 ± 0.03
C[C@H]1[C@H]2C=C(O)CS[C@@H]1C2  0.50 ± 0.03
C=CSCC(=O)C/C=C\C  0.62 ± 0.03
CS[C@@H]1C[C@H](C=C=O)[C@@H]1C  0.89 ± 0.03
C=C(O)CS[C@@H]1C=C[C@@H]1C  1.35 ± 0.03

---

C#CC(=C)C(S)C=N  0.00
CC1=C=CSC1C=N  0.85 ± 0.09
S[C@H]1C2=C=C[C@H]1NC2  2.06 ± 0.02

---

C#CNC1CCOC1  0.00
C#C/N=C/COCC  0.49 ± 0.02
C#CN/C=C/OCC  0.60 ± 0.02

---

CC(=S)C(O)=C=C1COC1=O  0.00
COC(=O)C#CC(=O)C(C)=S  0.14 ± 0.03
C=C(S)C(O)=C=C1COC1=O  0.39 ± 0.03